Easiest reactions found, calculated (electronic energies, gas phase; reactants and products apart; closed-shell steps only; machine-learned potential)

**CC1NC=C(Cl)C1(C)C**
→ CC1=[NH+][CH-]C(Cl)C1(C)C: barrier 2.53 ± 0.03 eV, ΔE = 1.13 ± 0.03 eV
→ C/C=[NH+]/[CH-]C(Cl)=C(C)C: barrier 3.22 ± 0.09 eV, ΔE = 1.70 ± 0.03 eV
→ C.CC1=C(Cl)C=NC1C: barrier 3.30 ± 0.03 eV, ΔE = 0.38 ± 0.03 eV
→ C/C=[NH+]\[CH-]C(Cl)=C(C)C: barrier 3.30 ± 0.09 eV, ΔE = 1.54 ± 0.03 eV
→ C.CC1(C)C=NC=C1Cl: barrier 3.65 ± 0.09 eV, ΔE = 0.64 ± 0.03 eV


**C/C(O)=C1\CCC1(C)C**
→ C.CC(=O)C1=C(C)CC1: barrier 2.85 ± 0.02 eV, ΔE = 0.38 ± 0.02 eV
→ CC(=O)C1CCC1(C)C: barrier 3.07 ± 0.02 eV, ΔE = -0.53 ± 0.02 eV
→ C.CC1(C)CCC1=C=O: barrier 3.95 ± 0.02 eV, ΔE = 0.76 ± 0.02 eV


**C=C(C)C(C)Br.CCC(=S)CCl**
→ CCC(S)(CCl)C/C(C)=C(\C)Br: barrier 1.03 ± 0.04 eV, ΔE = -0.83 ± 0.04 eV
→ C/C=C(/CCl)SC(C)(C)C(C)Br: barrier 1.09 ± 0.04 eV, ΔE = -0.87 ± 0.04 eV
→ C/C(=C/C(=S)CCl)C(C)Br.CC: barrier 3.56 ± 0.04 eV, ΔE = -0.08 ± 0.04 eV
→ CC(Br)C(C)(C)CCC(=S)CCl: barrier 3.88 ± 0.04 eV, ΔE = -0.94 ± 0.04 eV